Lowest calculated barriers found (gas phase, no zero-point energy; reactants and products apart; closed-shell steps only)

# CN/N=C\C#N.NC/C=N\F

| product | barrier (kcal/mol) | reaction energy (kcal/mol) | kind |
|---|---|---|---|
| CN/N=C\C(=N)N(F)/C=C/N | 39.3 ± 0.8 | -5.4 ± 0.8 | addition |
| CN/N=C\C(=N)NC/C=N\F | 48.5 ± 0.8 | -15.4 ± 0.8 | addition |

# O=C(CCc1ccccc1)SCBr

| product | barrier (kcal/mol) | reaction energy (kcal/mol) | kind |
|---|---|---|---|
| BrCS[C@]12CCC3=C[C@H](C=C[C@H]31)O2 | 69.8 ± 0.9 | 59.7 ± 0.9 |  |
| O[C@]1(SCBr)CC=C2C=CC=C[C@@H]21 | 78.7 ± 2.2 | 32.8 ± 0.9 |  |
| BrCSC1=CC[C@H]2C=CC=C[C@@H]2O1 | 85.9 ± 0.9 | 39.4 ± 0.9 |  |
| BrCSC1=CCC2=CC=CCC2O1 | 102.1 ± 1.0 | 38.6 ± 0.9 |  |
| O=CCCc1ccccc1.S=CBr | 115.7 ± 0.9 | 34.7 ± 0.9 |  |

# Fc1ccc[nH]1.[N-]=[N+]=N

| product | barrier (kcal/mol) | reaction energy (kcal/mol) | kind |
|---|---|---|---|
| [N-]=[N+]=NC1C=C(F)NC1 | 26.7 ± 0.7 | 0.6 ± 0.6 | addition |
| FC1=C[C@H]2NN=N[C@H]2N1 | 28.3 ± 0.6 | -8.7 ± 0.7 | [3+2] cycloaddition |
| F[C@]12NC=C[C@H]1N=NN2 | 28.4 ± 0.6 | -14.0 ± 0.6 | [3+2] cycloaddition |
| [N-]=[N+]=NC1CC=C(F)N1 | 28.6 ± 0.7 | -0.9 ± 0.6 | addition |
| F[C@]12N=NN[C@H]1C=CN2 | 29.4 ± 0.7 | -12.9 ± 0.7 | [3+2] cycloaddition |
| FC1=C[C@H]2N=NN[C@H]2N1 | 29.4 ± 0.6 | -8.3 ± 0.6 | [3+2] cycloaddition |
| FC1=C[C@H]2N[C@H]2N1.N#N | 38.9 ± 0.6 | -36.2 ± 0.6 |  |